Calculated reactions, lowest barriers found (electronic energies, gas phase; products apart; machine-learned potential, ±3 kJ/mol)

reaction, reaction energy, barrier (kJ/mol)
CCSCCOCC=N>>C=CN.CCSCC=O,11,225
CCSCCOCC=N>>CC[S+](CC=N)CC[O-],206,312
C/N=C1\C[C@@H](N=O)[C@H]1Cl>>C/N=C1\CC=[N+]([O-])C1Cl,-97,158